Isomers, calculated energies in eV (gas phase, electronic energies; best shapes found; from a machine-learned potential, ±0.02 eV)

| isomer | energy |
|---|---|
| O=C1OCCC=C1Br | 0.00 |
| O=C(O)C(Br)=C1CC1 | 0.98 |
| O=C1OC1(Br)C1CC1 | 1.69 |

| isomer | energy |
|---|---|
| CC1(C)C[SiH2]OC1=O | 0.00 |
| C=C(C)C(=O)O[SiH2]C | 0.39 |
| CC(C)(C=O)C[SiH]=O | 1.67 |
| CO[SiH2]CC(C)=C=O | 1.85 |
| CC1(C[SiH2]O)CC1=O | 1.88 |